Easiest reactions found, calculated (gas phase, no zero-point energy; reactants and products apart; closed-shell steps only)

reactant: C1=CSCCC1.N=CSC1CC1
product: C(=N/C1CCCSC1)/SC1CC1
barrier: 51.1 ± 0.8 kcal/mol
reaction energy: -19.1 ± 0.8 kcal/mol

reactant: C1=CSCCC1.N=CSC1CC1
product: N=CS[C@@H]1C[C@H]1[C@H]1CCCSC1
barrier: 102.3 ± 1.0 kcal/mol
reaction energy: -19.8 ± 0.8 kcal/mol

* * *

reactant: C=CC(P)B(C=O)N=N
product: C=CC(P)BC=O.N#N
barrier: 23.9 ± 0.6 kcal/mol
reaction energy: -30.4 ± 0.7 kcal/mol

reactant: C=CC(P)B(C=O)N=N
product: N=[N+]1CC=C[B-]1(P)C=O
barrier: 39.5 ± 0.7 kcal/mol
reaction energy: -16.1 ± 0.6 kcal/mol

* * *

reactant: CC(F)(Br)C#N
product: CC(F)=C=NBr
barrier: 57.2 ± 2.0 kcal/mol
reaction energy: 43.3 ± 0.4 kcal/mol

reactant: CC(F)(Br)C#N
product: Br.C=C(F)C#N
barrier: 57.6 ± 2.0 kcal/mol
reaction energy: 17.7 ± 0.5 kcal/mol

reactant: CC(F)(Br)C#N
product: CC1(F)N=C1Br
barrier: 61.2 ± 0.5 kcal/mol
reaction energy: 28.8 ± 0.4 kcal/mol

reactant: CC(F)(Br)C#N
product: C=C(Br)C#N.F
barrier: 68.3 ± 0.4 kcal/mol
reaction energy: 11.1 ± 0.4 kcal/mol

reactant: CC(F)(Br)C#N
product: CC1(Br)N=C1F
barrier: 76.5 ± 0.4 kcal/mol
reaction energy: 34.9 ± 0.4 kcal/mol

reactant: CC(F)(Br)C#N
product: N#CC(F)CBr
barrier: 83.1 ± 0.5 kcal/mol
reaction energy: 0.5 ± 0.4 kcal/mol

reactant: CC(F)(Br)C#N
product: C=C(F)Br.[C-]#[NH+]
barrier: 93.6 ± 0.4 kcal/mol
reaction energy: 41.7 ± 0.4 kcal/mol

reactant: CC(F)(Br)C#N
product: CC(Br)=C=NF
barrier: 93.6 ± 2.0 kcal/mol
reaction energy: 67.6 ± 0.4 kcal/mol

* * *

reactant: CCOC=C=C=S
product: C=C.O=CC=C=S
barrier: 47.5 ± 0.5 kcal/mol
reaction energy: 5.1 ± 0.5 kcal/mol

reactant: CCOC=C=C=S
product: CCC(=C=S)C=O
barrier: 52.3 ± 0.5 kcal/mol
reaction energy: -24.3 ± 0.5 kcal/mol

reactant: CCOC=C=C=S
product: CCSC#CC=O
barrier: 56.4 ± 0.6 kcal/mol
reaction energy: -4.1 ± 0.5 kcal/mol

reactant: CCOC=C=C=S
product: C#CC=S.CC=O
barrier: 59.7 ± 0.5 kcal/mol
reaction energy: 19.5 ± 0.5 kcal/mol

* * *

reactant: C=C(OC(=S)Cl)C(C)(C)C
product: C=C(SC(=O)Cl)C(C)(C)C
barrier: 41.0 ± 0.7 kcal/mol
reaction energy: -17.8 ± 0.7 kcal/mol

reactant: C=C(OC(=S)Cl)C(C)(C)C
product: C#CC(C)(C)C.O=C(S)Cl
barrier: 43.3 ± 0.7 kcal/mol
reaction energy: 18.6 ± 0.7 kcal/mol

reactant: C=C(OC(=S)Cl)C(C)(C)C
product: CC(C)(C)C(=O)CC(=S)Cl
barrier: 50.1 ± 0.7 kcal/mol
reaction energy: -13.8 ± 0.7 kcal/mol

reactant: C=C(OC(=S)Cl)C(C)(C)C
product: C=C(Cl)C(C)(C)C.O=C=S
barrier: 54.2 ± 0.7 kcal/mol
reaction energy: -23.9 ± 0.7 kcal/mol

reactant: C=C(OC(=S)Cl)C(C)(C)C
product: C=C1OC(=S)CC1(C)C.Cl
barrier: 65.5 ± 0.7 kcal/mol
reaction energy: -8.0 ± 0.7 kcal/mol

reactant: C=C(OC(=S)Cl)C(C)(C)C
product: CC(C)(C)[C@@]12CS[C@]1(Cl)O2
barrier: 65.6 ± 2.1 kcal/mol
reaction energy: 13.3 ± 0.7 kcal/mol

reactant: C=C(OC(=S)Cl)C(C)(C)C
product: C=C1OC(S)(Cl)CC1(C)C
barrier: 71.1 ± 0.7 kcal/mol
reaction energy: -10.3 ± 0.7 kcal/mol

* * *

reactant: C=CC1(CN=O)NS1
product: C=CC(=C)NSN=O
barrier: 21.2 ± 0.6 kcal/mol
reaction energy: -16.7 ± 0.6 kcal/mol

reactant: C=CC1(CN=O)NS1
product: C=C/C(CN=O)=[NH+]/[S-]
barrier: 23.6 ± 2.1 kcal/mol
reaction energy: -8.5 ± 0.6 kcal/mol

reactant: C=CC1(CN=O)NS1
product: C=NOC/C=C1/NS1
barrier: 43.6 ± 0.6 kcal/mol
reaction energy: 2.9 ± 0.6 kcal/mol

reactant: C=CC1(CN=O)NS1
product: C=C/C(=C/N=O)NS
barrier: 45.6 ± 0.6 kcal/mol
reaction energy: -11.6 ± 0.6 kcal/mol

reactant: C=CC1(CN=O)NS1
product: C=CC(=N)SON=C
barrier: 45.9 ± 2.2 kcal/mol
reaction energy: -17.8 ± 0.6 kcal/mol

reactant: C=CC1(CN=O)NS1
product: C[C@@H]1ON=C[C@@]12NS2
barrier: 55.4 ± 0.6 kcal/mol
reaction energy: -29.3 ± 0.6 kcal/mol